Isomers, calculated energies in kcal/mol (electronic energies, gas phase; best shapes found; from a machine-learned potential)

COc1ccoc1SN < C=C=C(OC)C(=O)SN < C=C=C(OC)C([O-])=[SH]#[NH+]
0, 17 ± 1, 72 ± 1

---

CNC(=S)CC(C)O < C/N=C(\S)CC(C)O < CN/C(S)=C\C(C)O < CN[C@@]1(S)C[C@H](C)O1
0, 10 ± 1, 22 ± 1, 27 ± 1

---

COC(=N)CC#N < COC(C#N)C=N < CO[C@@H]1N[C@@H]1C#N < C#C[N-]/[NH+]=C/OC < COC1C=C=NN1
0, 19 ± 2, 30 ± 2, 90 ± 2, 100 ± 2

---

C=NCC1(F)CCOC1 < C=N/C=C(/CF)CCO < C=CC(O)(CF)CN=C < C=NCC1(CF)CCO1 < C=NCC1(CF)[CH-]C[OH+]1
0, 8 ± 1, 9 ± 1, 18 ± 1, 109 ± 1